Loss of hydrogen cyanide: 9 computed examples (gas phase, no zero-point energy; products apart; closed-shell steps only; ±0.6 kcal/mol)

reaction energy in kcal/mol
C=NC(C)(N)C(=C)CC>>C#N.CC/C(C)=C(\C)N  -1.7
C=NC1C=C1ON>>C#N.NOC1=CC1  6.6
CC[C@H](C=N)[C@H](C)O>>C#N.CCCC(C)O  10.4
CC(=C=C(O)C#N)C=O>>C#N.C=C(C#CO)C=O  33.8
C=NC(=O)S[C@H]1OC[C@@H]1CC>>C#N.CC[C@H]1CO[C@@H]1SC=O  10.6
C=NO/C(C)=C/C>>C#N.CCC(C)=O  -39.5
CC(C)(CO)CCC=N>>C#N.CCC(C)(C)CO  8.2
CCCC(=S)C(O)C=N>>C#N.CCC/C(S)=C/O  9.1
C=NC1C=C1ON>>C#N.NOC1C=C1  1.9